Calculated reactions, lowest barriers found (gas phase, electronic energies; products apart)

ClC(Cl)=NSN=C1CCCC1
  N=C(Cl)Cl.S=NC1=CCCC1   activation energy 53 ± 1 kcal/mol   ΔE 32 ± 2 kcal/mol
  ClC(Cl)=NSNC1=CCCC1   activation energy 76 ± 1 kcal/mol   ΔE 4 ± 1 kcal/mol  ([1,3] hydrogen shift)